Calculated relative energies of isomers, kcal/mol (electronic energies, gas phase; best shapes found; ±0.5 kcal/mol)

isomer,energy
CC1=CC(C)C(=O)CCC1,0
CC1=CC(C)=C(O)CCC1,7
CC1=CCCC(O)C(C)=C1,12
C[C@]12CCC=C(O)[C@@]1(C)C2,16
CCC/C(C)=C\C(C)=C=O,21

---

isomer,energy
C#CC/C=C\C(=C)[N+](=O)[O-],0
C#CCC1C=C(ON=O)C1,4
C#CCC1C=C([N+](=O)[O-])C1,6
C#CCC1C=C=[N+]([O-])OC1,39